Lowest calculated barriers found (gas phase, electronic energies; products apart; machine-learned potential)

C#CC(O)(/C=C/OC)ON=C
- C#C/C(O)=C/C(CN=O)OC: barrier 147 ± 3 kJ/mol; ΔE = 25 ± 3 kJ/mol  ([3,3] sigmatropic shift)
- CO/C=C/C(O)=C=CCN=O: barrier 167 ± 3 kJ/mol; ΔE = 11 ± 3 kJ/mol  ([3,3] sigmatropic shift)
- C#CC(=O)/C=C/OC.CN=O: barrier 199 ± 3 kJ/mol; ΔE = 67 ± 3 kJ/mol
- C#C[C@@]1(O)[C@H](CN=O)[C@H]1OC: barrier 263 ± 9 kJ/mol; ΔE = 77 ± 3 kJ/mol